Isomers, calculated energies in kJ/mol (electronic energies, gas phase; best shapes found; from a machine-learned potential)

isomer,energy
OC1(F)CC1,0
O[C@@H]1C[C@@H]1F,42 ± 2
O[C]CCF,179 ± 2

---

isomer,energy
CCC1=C([SiH3])N=C(N)C1,0
CCC1=C([SiH3])NC(=N)C1,7 ± 3
CCC1([SiH3])C=NC(=N)C1,22 ± 3
CC/C(C)=C(\[SiH3])NC#N,74 ± 3
CC/C(=C/C=N)C(=N)[SiH3],110 ± 3

---

isomer,energy
CC1C=NS/C(=C(\P)C#N)N1,0
CC1C=NSC(C(=P)C=N)=N1,55 ± 3
CC1C=NSC(C(P)=C=N)=N1,75 ± 3
CC1=NC2(C(P)=C=N)SN2C1,133 ± 3

---

isomer,energy
N=[N+]([O-])C=C=C=O,0
O=C=C=C/N=[NH+]\[O-],6 ± 2
O=C=C=CN1NO1,202 ± 2